Computed reactions, easiest found (gas phase, no zero-point energy; reactants and products apart; from a machine-learned potential)

Start: C=C(C)N1CC1N

| product | reaction energy (kJ/mol) | barrier (kJ/mol) |
|---|---|---|
| CC(C)=NCC=N | -74 ± 2 | 92 ± 2 |
| C=C(N)N=C(C)C | -95 ± 2 | 219 ± 9 |
| CC1=NC(N)CC1 | -157 ± 2 | 221 ± 9 |
| C=C(C)NCC=N | -65 ± 2 | 248 ± 2 |
| [CH-]=C(C)[NH+]1CC1N | 294 ± 2 | 316 ± 2 |

Start: C[C@H]1[C@H](N)[C@H]1Cl.O=COC#CF

| product | reaction energy (kJ/mol) | barrier (kJ/mol) |
|---|---|---|
| C[C@H]1[C@H](N)[C@H]1Cl.OC#CF.[C-]#[O+] | 20 ± 4 | 111 ± 4 |
| C[C@H]1[C@@H]2[NH2+][C-](F)[C@@H](OC=O)[C@]12Cl | -146 ± 4 | 206 ± 4 |

Start: CCCC(C)C(=N)OCO

| product | reaction energy (kJ/mol) | barrier (kJ/mol) |
|---|---|---|
| C=O.CCCC(C)C(N)=O | 24 ± 3 | 75 ± 3 |
| C=O.CCCC(C)C(=N)O | 72 ± 3 | 238 ± 3 |
| CCC/C(C)=C(\N)OCO | 63 ± 3 | 317 ± 3 |
| CCCCC.N#COCO | 131 ± 3 | 466 ± 3 |